Substituent effects on [R]C=CC=O with hydrazine (addition), computed (electronic energies, gas phase; relative to separate molecules; lowest routes found; ±0.5 kcal/mol)

R = carbamoyl: NC(=O)/C=C/C=O.NN → NNC(/C=C\O)C(N)=O

barrier, reaction energy (kcal/mol)
R = methyl, 11.8, -12.1
R = bromo, 13.5, -21.6
R = hydroxymethyl, 14.3, -18.1
R = carbamoyl, 15.0, -15.6
R = H, 16.3, -14.0